Calculated relative energies of isomers, kcal/mol (electronic energies, gas phase; best shapes found; from a machine-learned potential)

| isomer | energy |
|---|---|
| C=C(C)COP(OC)OC | 0.0 |
| C/C=C/COP(OC)OC | 1.2 ± 0.7 |
| C=CCCOP(OC)OC | 2.1 ± 0.7 |
| COP(OC)OCC1CC1 | 7.6 ± 0.7 |

---

| isomer | energy |
|---|---|
| O=C(Cl)C1CN=CCS1 | 0.0 |
| C=N[C@@H]1CS[C@@H]1C(=O)Cl | 17.7 ± 0.6 |
| C=NC1CSC=C(Cl)O1 | 21.2 ± 0.6 |
| C=NC(=C)OC(Cl)C=S | 42.7 ± 0.6 |
| C=N[C-]1CSCC(Cl)=[O+]1 | 61.8 ± 2.1 |